Calculated relative energies of isomers, kcal/mol (gas phase, no zero-point energy; best shapes found; machine-learned potential, ±0.7 kcal/mol)

CC1(C)CCCOC1 < CCC1(C)CCCO1 ≈ CCCC(C)(C)C=O < CC(C)(C)CCC=O < C=CCC(C)(C)CO < CC1(C)CC1CCO
0, 1, 1, 2, 13, 19

C[C@H]1CS[C@@](N)([C@@H](C)Cl)C1 < CC1(C)C[C@@H](Cl)[C@](N)(S)C1 < C[C@@H](Cl)[C@@]1(N)CC(C)(C)S1 < C=C(C)C[C@@](N)(S)[C@@H](C)Cl < C=C(C)C[C@@]([NH3+])([S-])[C@@H](C)Cl
0, 2, 11, 19, 31

C=C1CC(=C)[C@@H](S)N[C@@H]1C < C=CCC(=C)C(C)NC=S < C=C1CC(=C)[C@@H]([S-])[NH2+][C@@H]1C
0, 3, 16

C=C(C)C(C)CO[SiH2]C < C[SiH2][C@@H]1OC[C@H](C)[C@H]1C < C[SiH2]/C=C(\C)C(C)CO < C[SiH2]C[C@@]1(C)OC[C@@H]1C < C[SiH2]C[C@@]1(C)OC[C@H]1C
0, 18, 22, 28, 29

CC(=S)C(C)O < C=C(S)C(C)O < C[C@@H]1C[C@]1(O)S < C[C@@H]1O[C@]1(C)S < C[C@@]1(S)C[C@H]1O
0, 6, 14, 15, 16

C=C(NCC)C(=O)CNC=N < C=C(NCC)C1CNC=NO1 < CC/N=C1\C[C@@H]2NC[C@H]1ON2 < C=C(NCC)C(=C)O/N=C\N < CCNC1=CCNC(N=O)C1 < C=N/C=N\OCC(=C)NCC < C=C(NCC)C1CN[C]NO1
0, 38, 41, 44, 50, 60, 63